Computed reactions, easiest found (gas phase, no zero-point energy; reactants and products apart; closed-shell steps only; from a machine-learned potential)

reactant: C1=CSCCN=1.COC#CO
product: COC(=C=O)C1=NCCSC1
barrier: 0.7 ± 0.8 kcal/mol
reaction energy: -90.6 ± 0.8 kcal/mol

reactant: C1=CSCCN=1.COC#CO
product: CO/C=C(\O)C12[CH-][S+]1CC=N2
barrier: 48.0 ± 0.8 kcal/mol
reaction energy: -49.9 ± 0.8 kcal/mol


reactant: C=NSC(=O)CC
product: C#N.CCC(O)=S
barrier: 46.7 ± 0.5 kcal/mol
reaction energy: -0.8 ± 0.5 kcal/mol

reactant: C=NSC(=O)CC
product: C=[NH+][S-].CC=C=O
barrier: 49.8 ± 0.5 kcal/mol
reaction energy: 40.6 ± 0.5 kcal/mol

reactant: C=NSC(=O)CC
product: CCC(=O)CN=S
barrier: 57.4 ± 0.5 kcal/mol
reaction energy: 21.7 ± 2.1 kcal/mol

reactant: C=NSC(=O)CC
product: C=NS.CC=C=O
barrier: 64.1 ± 0.5 kcal/mol
reaction energy: 35.2 ± 0.5 kcal/mol

reactant: C=NSC(=O)CC
product: CC=C=O.CN=S
barrier: 73.1 ± 0.5 kcal/mol
reaction energy: 49.3 ± 2.1 kcal/mol

reactant: C=NSC(=O)CC
product: C=NS/C(O)=C/C
barrier: 74.0 ± 0.5 kcal/mol
reaction energy: 14.0 ± 0.5 kcal/mol


reactant: C=CSN.COCCOC
product: COCC(CCSN)OC
barrier: 83.7 ± 0.7 kcal/mol
reaction energy: -25.0 ± 0.7 kcal/mol

reactant: C=CSN.COCCOC
product: CCC(OCCOC)SN
barrier: 87.0 ± 0.7 kcal/mol
reaction energy: -27.4 ± 0.7 kcal/mol

reactant: C=CSN.COCCOC
product: COCCOCC(C)SN
barrier: 96.1 ± 0.8 kcal/mol
reaction energy: -26.8 ± 0.7 kcal/mol

reactant: C=CSN.COCCOC
product: C/C=C/SN.COCCO
barrier: 99.7 ± 0.7 kcal/mol
reaction energy: -12.9 ± 0.7 kcal/mol


reactant: C=C(N)CC(CC)CCO
product: CCC(CCO)CC(C)=N
barrier: 80.1 ± 0.7 kcal/mol
reaction energy: -3.6 ± 0.7 kcal/mol

reactant: C=C(N)CC(CC)CCO
product: C=C([NH3+])[CH-]C(CC)CCO
barrier: 81.8 ± 0.7 kcal/mol
reaction energy: 56.2 ± 0.7 kcal/mol

reactant: C=C(N)CC(CC)CCO
product: C=C(N)CC(C)CC.C=O
barrier: 94.0 ± 0.7 kcal/mol
reaction energy: 16.6 ± 0.7 kcal/mol